Addition, calculated barrier and reaction energy (electronic energies, gas phase; relative to separate molecules)

barrier, reaction energy in kJ/mol
C=[N+](C)[O-].O=C1C=CC(=O)C(S)=C1 → C[N+](=O)COc1ccc([O-])cc1S: 94 ± 9, +50 ± 9
Cl.O=C1C=CC(=O)C(S)=C1 → O=C1C=CC(O)(Cl)C(S)=C1: 115 ± 3, -10 ± 3
C=CC1=CC(=O)C=CC1=O.CS → CSC/C=C1\CC(=O)C=CC1=O: 110 ± 4, -79 ± 4
O=C1C=CC(=O)C(C(=O)O)=C1.O=CO → O=CO[C@H]1C(=O)C=CC(=O)[C@@H]1C(=O)O: 134 ± 3, -47 ± 2
Br.Cc1ccc(C2=CC(=O)C=CC2=O)cc1 → C[C@H]1C=CC(C2=CC(=O)C=CC2=O)=C[C@@H]1Br: 188 ± 5, +58 ± 5
CP(C)C1=CC(=O)C=CC1=O.S → CP(C)[C@H]1C(=O)C=CC(=O)[C@@H]1S: 205 ± 4, -63 ± 4
N#CC1=CC(=O)C=CC1=O.c1cc[nH]c1 → N#CC1=CC(=O)C[C@H]([C@@H]2C=CN=C2)C1=O: 196 ± 4, -11 ± 4
Nc1ccccc1.O=C1C=CC(=O)C(Br)=C1 → N=C1C=CC=C[C@H]1[C@]1(Br)CC(=O)C=CC1=O: 180 ± 10, +25 ± 5
Cl.O=CC1=CC(=O)C=CC1=O → O=CC1=CC(=O)C(Cl)CC1=O: 198 ± 3, -46 ± 3
Br.O=C1C=CC(=O)C(Br)=C1 → O=C1C=CC(=O)C(Br)(Br)C1: 164 ± 3, -44 ± 3
O=C1C=CC(=O)C=C1.S → O=C1C=CC(O)(S)C=C1: 138 ± 9, -19 ± 3
C#[N+][O-].O=C1C=CC(=O)C(S)=C1 → O=C1C=CC(=O)C(/C=N\[O-])C1=[SH+]: 76 ± 4, +32 ± 9
CB(CBr)NS.CSC1=COC1 → CS[C@H]1CO[C@@H]1SNB(C)CBr: 123 ± 4, -124 ± 4
CN.N#CC1=CC(=O)C=CC1=O → CNC1(C#N)CC(=O)C=CC1=O: 156 ± 4, -63 ± 4
O=C1C=CC(=O)C(CF)=C1.Oc1ccccc1 → O=C1C[C@H]([C@@H]2C=CC=CC2=O)C(=O)C=C1CF: 139 ± 5, -10 ± 5